Calculated reaction energies (gas phase, electronic energies; reactants and products apart; closed-shell steps only; ±0.03 eV)

**CP(C)C.N#C/C=C\O**
* C.CP(C)O/C=C\C#N, ΔE -0.37 eV
* C/N=C(/C=C\O)P(C)C, ΔE -0.16 eV

* * *

**CP(C)C.N#C/C=C/C(F)(F)F**
* C/N=C(/C=C/C(F)(F)F)P(C)C, ΔE 0.05 eV

* * *

**CP(C)C.N#C/C=C/C(N)=O**
* CP(C)CC(C#N)/C=C(/N)O, ΔE -0.05 eV  (addition)

* * *

**CP(C)C.N#C/C=C/O**
* CP(C)CC(O)C=C=N, ΔE 0.31 eV  (addition)

* * *

**CP(C)C.N#C/C=C\c1ccncc1**
* CP(C)CC(C=C=N)c1ccncc1, ΔE 0.23 eV  (addition)

* * *

**CP(C)C.N#C/C=C/CN**
* CP(C)CC(CN)CC#N, ΔE -0.94 eV  (addition)
* CP(C)CC(C=C=N)CN, ΔE 0.22 eV  (addition)

* * *

**CP(C)C.N#C/C=C\CC#N**
* CP(C)CC(C=C=N)CC#N, ΔE 0.07 eV  (addition)
* CP(C)CC(CC#N)CC#N, ΔE -1.10 eV  (addition)

* * *

**CP(C)C.N#C/C=C/OC(F)(F)F**
* CP(C)CC(C=C=N)OC(F)(F)F, ΔE 0.02 eV  (addition)

* * *

**C=CO.CS/C=C/C#N**
* CSC(CC#N)CC=O, ΔE -1.29 eV  (addition)
* CSCC(C#N)CC=O, ΔE -1.25 eV  (addition)
* CS[C@@H]1C=C=N[C@H](O)C1, ΔE 0.69 eV  ([4+2] cycloaddition)
* CS/C=C/C=N/CC=O, ΔE -0.31 eV  (addition)
* CS[C@@H]1C=C=NC[C@H]1O, ΔE 0.88 eV  ([4+2] cycloaddition)
* C[C@@H](O)C[C@@H](C#N)C=S, ΔE -0.95 eV

* * *

**C=CO.COc1ccc(/C=C\C#N)cc1**
* COC1=C[C@@H]2C[C@@H](O)[C@@H](C#N)C=C2C=C1, ΔE -0.53 eV  ([4+2] cycloaddition)

* * *

**C=CO.CC(=O)/C=C/C#N**
* C/C(O)=C/C(C#N)CC=O, ΔE -1.07 eV  (addition)
* CC(=O)/C=C/C(=N)CC=O, ΔE -0.71 eV  (addition)
* CC(=O)[C@@H]1C=C=NC[C@H]1O, ΔE 0.83 eV  ([4+2] cycloaddition)

* * *

**C=CO.CC#C/C=C/C#N**
* CC1=C=C[C@@H](C#N)C[C@@H]1O, ΔE -0.45 eV  ([4+2] cycloaddition)